Calculated reactions (gas phase, electronic energies; relative to separate molecules; from a machine-learned potential)

reactant: C1N[C@@H:1]2C[C@H]1[O:2]2.C[C@H]1[NH:3][Si@@:4]1(C)Cl
product: C[C@H]1[NH:3][C@H:1]2C[C@H](CN2)[O:2][Si@@:4]1(C)Cl
bonds: broken C1–O2, N3–Si4; formed C1–N3, O2–Si4
barrier: 0.12 ± 0.04 eV

reactant: C1N[C@@H]2C[C@H:1]1[O:2]2.C[C@H:3]1N[Si@@:4]1(C)Cl
product: C[C@H:3]1N[Si@@:4](C)(Cl)[O:2][C@H]2C[C@@H:1]1CN2
bonds: broken C1–O2, C3–Si4; formed C1–C3, O2–Si4
barrier: 1.26 ± 0.04 eV

reactant: O=C(N=[S:2])C(CO)=[NH:1]
product: [O-]c1n[s:2][nH+:1]c1CO
bonds: formed N1–S2
barrier: 0.15 ± 0.09 eV

reactant: N=C(C[OH:1])C(=O)[N:2]=[S:3]
product: N=C1C[O:1][S:3][NH:2]C1=O
bonds: broken O1–H4; formed O1–S3, N2–H4
barrier: 1.79 ± 0.09 eV

reactant: N=C(C[OH:1])C(=O)[N:2]=[S:3]
product: N=C1C[O:1][N:2]([SH:3])C1=O
bonds: broken O1–H4; formed O1–N2, S3–H4
barrier: 2.48 ± 0.09 eV

reactant: CC(CBr)[CH:2]=[O:3].F[C@@]12O[C@@H]1[PH:1]2
product: C[C@H](CBr)[CH2:2][O:3][P:1]1[C@H]2O[C@]21F
bonds: broken P1–H4; formed P1–O3, H4–C2
barrier: 1.68 ± 0.03 eV

reactant: CCC1=C=C(C)C[CH2:1][CH:2]1[Br:3]
product: CCC1=C=C(C)C[CH:1]=[CH:2]1.[BrH:3]
bonds: broken C1–H4, C2–Br3; formed Br3–H4
barrier: 1.92 ± 0.09 eV

reactant: CC[C:1]1=C=C(C)[CH2:2][CH2:3][CH:4]1Br
product: Br[CH:4]=[CH2:3].CC[C:1]#CC(C)=[CH2:2]
bonds: broken C1–C4, C2–C3
barrier: 2.17 ± 0.03 eV

reactant: C=C1O[NH:1][C@@H:2]([Br:3])[C@@H]1CC
product: C=C1O[N:1]=[CH:2]C1CC.[BrH:3]
bonds: broken N1–H4, C2–Br3; formed Br3–H4
barrier: 1.05 ± 0.03 eV

reactant: C=C1ON[C@@H:1]([Br:2])[C@@H:3]1CC
product: C=C1ON[CH:1]=[C:3]1CC.[BrH:2]
bonds: broken C1–Br2, C3–H4; formed Br2–H4
barrier: 1.36 ± 0.03 eV

reactant: CC[C@H]1C(=[CH2:1])[O:2][NH:3][C@@H]1Br
product: CC[C@H]1C(=[O:2])[CH2:1][NH:3][C@@H]1Br
bonds: broken O2–N3; formed C1–N3
barrier: 1.44 ± 0.09 eV

reactant: CC[C@@H:5]1C(=[CH2:1])[O:2][NH:3][C@H:4]1Br
product: Br[CH:4]=[NH:3].CC[CH:5]1C(=[O:2])[CH2:1]1
bonds: broken O2–N3, C4–C5; formed C1–C5
barrier: 2.16 ± 0.09 eV

reactant: C=C[NH:3]/C=[CH:4]/O.C[C:1]1=[C:2]2NN2O1
product: C=C/[N:3]=C/[C@H:4](O)[C@:1]1(C)ON2N[C@H:2]21
bonds: broken N3–H5; formed C1–C4, C2–H5
barrier: 0.01 ± 0.04 eV